Calculated reaction path (gas phase, no zero-point energy; from a machine-learned potential, ±0.6 kcal/mol)

N/N=C/N=C1/CC(Cl)O1 → N/N=C/N=C(\Cl)CC=O

15
reactant, positions in Å
N 1.919 -2.388 -2.146
N 0.672 -1.863 -1.885
C 0.612 -1.013 -0.935
N -0.637 -0.506 -0.580
C -0.699 0.334 0.347
C -1.796 1.089 1.041
C -0.641 1.660 1.871
Cl -0.358 3.390 1.690
O 0.315 0.879 1.136
H 1.956 -2.685 -3.107
H 2.686 -1.760 -1.930
H 1.500 -0.683 -0.390
H -2.317 1.814 0.425
H -2.497 0.467 1.587
H -0.605 1.431 2.929

15
transition state, 38.2 kcal/mol above the reactant
N 1.956 -1.701 -2.790
N 0.796 -1.274 -2.251
C 0.842 -0.785 -1.076
N -0.351 -0.402 -0.486
C -0.943 0.001 0.426
C -1.866 0.666 1.341
C -0.745 1.158 2.274
Cl -0.175 2.847 1.162
O 0.158 0.272 2.300
H 1.896 -1.742 -3.792
H 2.805 -1.274 -2.442
H 1.718 -0.621 -0.456
H -2.484 1.395 0.824
H -2.460 -0.090 1.856
H -1.039 1.713 3.164

15
product, -8.0 kcal/mol relative to the reactant
N 1.771 -0.930 -3.192
N 0.813 -1.123 -2.240
C 0.684 -0.197 -1.366
N -0.237 -0.400 -0.350
C -0.468 0.459 0.540
C -1.455 0.241 1.640
C -0.811 0.142 3.010
Cl 0.338 2.039 0.642
O -1.229 -0.593 3.866
H 1.550 -1.463 -4.016
H 1.985 0.037 -3.403
H 1.269 0.725 -1.389
H -2.140 1.093 1.672
H -2.018 -0.668 1.447
H 0.055 0.800 3.192

Bond lengths, start to saddle to product (Å; atoms in order): C5-O9 1.40, 2.19, 3.57; C7-Cl8 1.76, 2.10, 3.24; C5-Cl8 3.36, 3.04, 1.78


[SiH3]c1ncccc1C1CC1 → [SiH3]C12CCC=C1C=CC=N2 ([1,3] shift of a group)

21
reactant, positions in Å
C 1.673 -0.581 -0.069
C 2.585 -0.071 0.844
C 2.204 1.010 1.627
N 1.004 1.591 1.543
C 0.118 1.094 0.658
C 0.412 -0.001 -0.171
Si -1.547 1.970 0.646
C -0.604 -0.500 -1.139
C -1.809 -1.256 -0.640
C -0.740 -1.968 -1.420
H 1.933 -1.420 -0.701
H 3.571 -0.500 0.949
H 2.885 1.434 2.353
H -2.547 1.181 1.393
H -2.040 2.139 -0.736
H -1.379 3.286 1.279
H -0.789 0.159 -1.977
H -1.861 -1.452 0.421
H -2.757 -1.066 -1.119
H -0.099 -2.642 -0.872
H -0.963 -2.271 -2.432

21
transition state, 61.9 kcal/mol above the reactant
C 1.991 -0.013 -0.651
C 2.755 0.452 0.387
C 2.108 0.836 1.579
N 0.798 0.964 1.663
C 0.022 0.616 0.605
C 0.579 -0.112 -0.495
Si -1.502 1.708 0.544
C -0.119 -0.998 -1.326
C -2.142 -1.050 -0.039
C -1.217 -1.888 -0.825
H 2.452 -0.404 -1.548
H 3.834 0.483 0.320
H 2.681 1.097 2.460
H -2.591 1.332 1.465
H -2.016 1.792 -0.837
H -1.035 3.054 0.941
H 0.253 -1.161 -2.332
H -2.261 -1.160 1.027
H -2.799 -0.374 -0.563
H -0.803 -2.719 -0.251
H -1.736 -2.317 -1.685

21
product, 2.2 kcal/mol relative to the reactant
C 1.899 0.331 -0.580
C 2.271 0.957 0.556
C 1.419 0.872 1.745
N 0.210 0.437 1.771
C -0.371 0.083 0.483
C 0.615 -0.330 -0.579
Si -1.324 1.636 -0.071
C 0.132 -1.322 -1.346
C -1.313 -1.135 0.545
C -1.233 -1.746 -0.868
H 2.558 0.269 -1.437
H 3.230 1.446 0.645
H 1.847 1.176 2.695
H -2.284 2.021 0.979
H -2.055 1.323 -1.318
H -0.379 2.740 -0.319
H 0.631 -1.745 -2.206
H -0.897 -1.831 1.276
H -2.331 -0.895 0.851
H -1.368 -2.826 -0.870
H -2.008 -1.324 -1.515

Bond lengths, start to saddle to product (Å; atoms in order): C8-C9 1.51, 2.40, 2.39; C5-C9 3.30, 2.81, 1.54


S=C=CC1CCNO1 → O=NCC/C=C\C=S

15
reactant, positions in Å
S 2.345 -1.155 -1.938
C 1.621 0.094 -1.353
C 1.010 1.130 -0.827
C 0.124 1.041 0.396
C 0.176 -0.302 1.120
C -1.049 -1.036 0.534
N -1.637 -0.127 -0.457
O -1.250 1.170 0.004
H 1.070 2.081 -1.341
H 0.321 1.891 1.047
H 1.110 -0.832 0.945
H 0.063 -0.154 2.191
H -1.788 -1.231 1.307
H -0.792 -1.974 0.045
H -1.125 -0.243 -1.331

15
transition state, 42.1 kcal/mol above the reactant
S 1.591 -1.044 -2.511
C 0.820 -0.042 -1.546
C 0.987 1.096 -0.735
C 0.504 1.100 0.543
C 0.180 -0.158 1.287
C -0.875 -1.040 0.556
N -1.434 -0.290 -0.579
O -1.649 0.901 -0.231
H 1.312 2.017 -1.205
H 0.537 2.025 1.102
H 1.088 -0.754 1.394
H -0.166 0.094 2.285
H -1.704 -1.257 1.226
H -0.462 -1.973 0.176
H -0.529 -0.319 -1.420

15
product, 9.4 kcal/mol relative to the reactant
S 2.734 -0.976 -2.438
C 1.743 -0.636 -1.194
C 1.383 0.699 -0.776
C 0.528 0.970 0.231
C -0.189 -0.051 1.067
C -1.436 -0.607 0.396
N -2.565 0.347 0.244
O -2.340 1.448 0.683
H 1.836 1.512 -1.328
H 0.313 2.008 0.446
H 0.467 -0.891 1.293
H -0.476 0.400 2.016
H -1.865 -1.445 0.950
H -1.244 -0.967 -0.617
H 1.309 -1.460 -0.632

Changing bonds at start, saddle and product (Å; atoms numbered as listed): C4-O8 1.43, 2.30, 2.94; N7-H15 1.02, 1.24, 4.36; C2-H15 2.77, 1.38, 1.09